Calculated reactions, lowest barriers found (gas phase, no zero-point energy; relative to separate molecules; machine-learned potential, ±0.6 kcal/mol)

NC=C=O.c1cc[nH]c1
* N/C=C(\[O-])C1C=CC=[NH+]1, barrier 11.4 kcal/mol, reaction energy +9.8 kcal/mol
* N=CC(=O)C1CC=CN1, barrier 37.3 kcal/mol, reaction energy -12.8 kcal/mol

* * *

C=C/C=C/OC.CN(C)/C=C/S
* CO[C@H]1C=CC[C@@H](N(C)C)[C@@H]1S, barrier 26.9 kcal/mol, reaction energy -33.7 kcal/mol
* CO[C@H]1C=CC[C@H](N(C)C)[C@H]1S, barrier 27.1 kcal/mol, reaction energy -31.7 kcal/mol

* * *

CC#CC=C=O.CS
* CC=C=CC(=O)SC, barrier 23.3 kcal/mol, reaction energy -35.0 kcal/mol
* CC#C/C=C(\O)SC, barrier 28.7 kcal/mol, reaction energy -21.4 kcal/mol
* CSC(C)=C=CC=O, barrier 44.8 kcal/mol, reaction energy -23.4 kcal/mol
* CC=C=CC(=O)CS, barrier 64.8 kcal/mol, reaction energy -28.5 kcal/mol